Computed reactions and their energies (gas phase, no zero-point energy; reactants and products apart; closed-shell steps only; from a machine-learned potential)

reaction, reaction energy (kJ/mol)
CSCC(C)/C=C(/C)N>>C/C=C/C(C)=N.CSC  75 ± 3
C[C@@H]1C[C@H](F)CP1>>CC1C=CCP1.F  53 ± 2
C[C@@H]1C[C@H](F)CP1>>CC1CC=CP1.F  58 ± 2
C[C@@H]1C[C@H](F)CP1>>C[C@@H]1C[C@H]2CP21.F  104 ± 2
C[C@@H]1C[C@H](F)CP1>>C=CCC(C)PF  3 ± 2
C[C@@H]1C[C@H](F)CP1>>C[C@H]1PCC[C@H]1F  -1 ± 2
C[C@@H]1C[C@H](F)CP1>>FC1CCCPC1  -16 ± 2
S=NCCl>>C#[N+][S-].Cl  10 ± 8
S=NCCl>>S/N=C/Cl  -71 ± 8
S=NCCl>>[S-]/[NH+]=C/Cl  -35 ± 8
O=CC(Cl)(/C=C\O)SN=O>>Cl.O=C/C=C(\C=O)SN=O  32 ± 3
O=CC(Cl)(/C=C\O)SN=O>>O=CC(=S)/C=C\O.O=NCl  21 ± 3
O=CC(Cl)(/C=C\O)SN=O>>O=C[C@@H]1[C@H](O)[C@@]1(Cl)SN=O  39 ± 3
O=CC(Cl)(/C=C\O)SN=O>>O=NS[C@@]1(Cl)C=CO[C@H]1O  -21 ± 3
O=CC(Cl)(/C=C\O)SN=O>>O=C/C=C(\Cl)C=O.O=NS  56 ± 3
O=CC(Cl)(/C=C\O)SN=O>>O=NS[C@@]1(Cl)C=CO[C@@H]1O  -23 ± 3
CNC(F)COC=N>>C/N=C\COC=N.F  70 ± 2
CNC(F)COC=N>>C/N=C/COC=N.F  58 ± 2
CNC(F)COC=N>>CN1[C@@H](F)CO[C@@H]1N  -10 ± 2
CNC(F)COC=N>>CN(C=N)C(F)CO  6 ± 2
CNC(F)COC=N>>CNC(F)CNC=O  -75 ± 2
CNC(F)COC=N>>C#N.CNC(F)CO  62 ± 2
CNC(F)COC=N>>C=C(F)NC.NC=O  9 ± 2
O=C/C=C\F.O=NSN1CC1>>O=C=CC(F)ONSN1CC1  -78 ± 3
O=C/C=C\F.O=NSN1CC1>>O=NSN1C[C@@H]1[C@@H](F)/C=C\O  -82 ± 3